Calculated reaction path (electronic energies, gas phase; from a machine-learned potential, ±0.6 kcal/mol)

CC/C(=N\O)OCN → C=N.CCC(=O)NO

18
reactant, positions in Å
C 0.209 -1.792 -1.473
C 1.196 -0.769 -0.912
C 0.531 0.121 0.086
N 0.342 -0.130 1.327
O 0.903 -1.390 1.659
O 0.072 1.272 -0.436
C -0.596 2.179 0.479
N -1.884 1.774 0.917
H 0.694 -2.424 -2.215
H -0.171 -2.427 -0.676
H -0.633 -1.294 -1.951
H 1.589 -0.139 -1.707
H 2.023 -1.278 -0.423
H 0.726 -1.438 2.599
H 0.053 2.318 1.340
H -0.668 3.097 -0.096
H -1.826 0.929 1.465
H -2.515 1.632 0.143

18
transition state, 30.9 kcal/mol above the reactant
C 0.290 -1.591 -1.546
C 1.347 -0.776 -0.805
C 0.707 0.255 0.087
N 0.234 -0.058 1.293
O 0.290 -1.461 1.546
O 0.566 1.440 -0.342
C -1.062 2.347 0.565
N -1.770 1.366 1.040
H 0.761 -2.296 -2.229
H -0.322 -2.153 -0.844
H -0.357 -0.938 -2.131
H 1.971 -0.231 -1.510
H 1.973 -1.435 -0.209
H 0.524 -1.493 2.476
H -0.322 2.797 1.207
H -1.360 2.894 -0.319
H -0.955 0.570 1.447
H -2.467 1.007 0.401

18
product, 7.7 kcal/mol relative to the reactant
C 1.075 -1.598 -1.695
C 1.791 -0.844 -0.574
C 0.869 0.180 0.033
N 0.102 -0.204 1.102
O -0.099 -1.587 1.274
O 0.797 1.328 -0.376
C -2.070 2.544 0.491
N -2.296 1.546 1.249
H 1.747 -2.316 -2.159
H 0.213 -2.139 -1.306
H 0.735 -0.905 -2.461
H 2.641 -0.295 -0.972
H 2.141 -1.543 0.182
H 0.297 -1.774 2.130
H -1.102 2.606 0.004
H -2.800 3.331 0.309
H -0.761 0.324 1.249
H -3.231 1.587 1.649

Changing bonds at start, saddle and product (Å; atoms numbered as listed): O6–C7 1.45, 2.07, 3.23; N8–H17 1.01, 1.21, 1.96; N4–H17 2.42, 1.35, 1.02


O=C=C/C(O)=C/CS → C=CC(=O)C=C=O.S (loss of hydrogen sulfide)

14
reactant, positions in Å
O -3.417 1.682 1.282
C -2.656 1.262 0.518
C -1.802 0.792 -0.376
C -0.462 0.392 0.019
O -0.212 0.642 1.332
C 0.432 -0.153 -0.822
C 1.840 -0.483 -0.449
S 2.019 -1.568 1.020
H -2.131 0.741 -1.400
H 0.520 0.074 1.617
H 0.119 -0.341 -1.839
H 2.404 0.409 -0.167
H 2.357 -0.947 -1.282
H 1.094 -2.462 0.654

14
transition state, 29.3 kcal/mol above the reactant
O -3.289 1.574 1.410
C -2.587 1.225 0.570
C -1.779 0.824 -0.407
C -0.419 0.476 -0.072
O -0.036 0.604 1.145
C 0.456 -0.079 -1.030
C 1.778 -0.228 -0.676
S 1.779 -1.569 1.441
H -2.164 0.795 -1.413
H 0.755 -0.307 1.401
H 0.050 -0.537 -1.919
H 2.230 0.481 -0.001
H 2.457 -0.790 -1.298
H 0.875 -2.430 0.957

14
product, 5.1 kcal/mol relative to the reactant
O -3.343 1.480 1.338
C -2.661 1.153 0.473
C -1.855 0.774 -0.515
C -0.444 0.572 -0.191
O -0.006 0.755 0.935
C 0.410 0.123 -1.320
C 1.710 -0.117 -1.141
S 1.862 -1.694 2.529
H -2.280 0.626 -1.494
H 1.153 -0.642 2.092
H -0.060 -0.006 -2.287
H 2.159 0.011 -0.167
H 2.336 -0.447 -1.957
H 1.125 -2.550 1.815

Bond lengths, start to saddle to product (Å; atoms in order): O5–H10 0.97, 1.23, 2.15; C7–S8 1.84, 2.51, 4.00; S8–H10 2.30, 1.63, 1.34


BB(NC)O[C@H]1C[C@@H](NO)O1 → CNBO[C@H]1BC[C@@H](NO)O1

23
reactant, positions in Å
B -0.500 1.277 1.061
B -1.032 -0.280 0.644
N -1.618 -1.160 1.563
C -1.822 -0.911 2.974
O -0.933 -0.760 -0.652
C -0.439 0.020 -1.684
C 0.610 1.094 -1.366
C 1.540 0.243 -2.251
N 2.703 -0.387 -1.700
O 2.459 -0.742 -0.338
O 0.504 -0.718 -2.467
H 0.429 1.468 1.788
H -1.068 2.258 0.679
H -1.955 -2.049 1.231
H -2.881 -0.847 3.228
H -1.368 -1.689 3.587
H -1.355 0.035 3.244
H -1.271 0.349 -2.306
H 0.389 2.092 -1.727
H 0.956 1.114 -0.329
H 1.863 0.716 -3.181
H 3.464 0.282 -1.651
H 2.275 -1.683 -0.400

23
transition state, 38.2 kcal/mol above the reactant
B -0.418 0.993 0.428
B -1.153 -0.532 0.470
N -1.690 -1.297 1.496
C -1.751 -0.886 2.884
O -1.110 -1.119 -0.829
C -0.552 -0.109 -1.500
C 0.810 1.377 -1.074
C 1.504 0.405 -2.013
N 2.607 -0.362 -1.502
O 2.290 -0.786 -0.173
O 0.455 -0.509 -2.316
H 0.414 1.125 1.283
H -1.141 1.936 0.239
H -2.053 -2.214 1.297
H -2.781 -0.803 3.235
H -1.221 -1.586 3.529
H -1.279 0.089 2.979
H -1.247 0.625 -1.903
H 0.317 2.165 -1.637
H 1.496 1.809 -0.356
H 1.874 0.879 -2.926
H 3.399 0.260 -1.382
H 2.184 -1.735 -0.279

23
product, -30.5 kcal/mol relative to the reactant
B -0.717 1.294 -0.653
B -1.003 -0.671 0.413
N -1.190 -1.429 1.561
C -0.953 -0.992 2.923
O -1.173 -1.080 -0.862
C -0.933 0.087 -1.695
C 0.806 1.685 -0.862
C 1.362 0.584 -1.777
N 2.216 -0.408 -1.145
O 1.654 -0.783 0.127
O 0.262 -0.052 -2.414
H -0.689 0.520 0.629
H -1.573 2.061 -0.333
H -1.504 -2.379 1.456
H -1.860 -1.047 3.524
H -0.179 -1.589 3.402
H -0.616 0.042 2.910
H -1.738 0.113 -2.423
H 0.833 2.637 -1.397
H 1.405 1.805 0.039
H 1.988 0.983 -2.578
H 3.081 0.058 -0.891
H 1.471 -1.716 -0.007

Changing bonds at start, saddle and product (Å; atoms numbered as listed): B1–B2 1.70, 1.69, 2.25; B1–H12 1.20, 1.20, 1.50; C6–C7 1.53, 2.06, 2.51; B1–C6 3.02, 2.22, 1.61; B1–C7 2.68, 1.98, 1.59; B2–H12 2.55, 2.42, 1.25